Computed reactions, easiest found (gas phase, electronic energies; closed-shell steps only; from a machine-learned potential, ±0.5 kcal/mol)

reaction, reaction energy, barrier (kcal/mol)
CC(C)(C)c1ccncn1 >> CC(C)(C)c1ccn[c-][nH+]1  +49.8  92.0
CC(C)(C)c1ccncn1 >> CC1(C)CC2C=NCN=C21  +38.0  112.1
CC(C)(C)c1ccncn1 >> CC(C)(C)[n+]1[c-]ccnc1  +48.4  113.9
Cc1ncccn1 >> C=C1N=CC=CN1  +24.3  74.4
Cc1ncccn1 >> C=C1N=CCC=N1  +29.7  77.5
Cc1ncccn1 >> [C-]#[N+]/C(C)=N\C=C  +48.6  113.8
Cc1ncccn1 >> CC1=NC=C=CN1  +58.5  122.2